[1,5] hydrogen shift, calculated barrier (gas phase, electronic energies; closed-shell steps only; from a machine-learned potential, ±2 kJ/mol)

(barrier; kJ/mol)
- C=NC(N)=C(C)C → C=C(C)/C(N)=N\C: 135
- CC1=CC(=S)NCC1 → CC1=CCNC(S)=C1: 337
- C=NSC1=CNCP1 → C/N=[S+]\C1=CNC[P-]1: 146
- CC1=CC(=S)NCC1 → C=C1C=C(S)NCC1: 298
- CC1C=CC(=O)N1C → Cc1ccc(O)n1C: 437